Computed reactions, easiest found (gas phase, electronic energies; ±2 kJ/mol)

product, reaction energy, barrier (kJ/mol)

From Sc1ccc(-c2ccco2)s1
C1=C(c2ccco2)S[C@H]2S[C@@H]12	+59	197

From CN1NC1(C)CF
C[C-](CF)[N+](C)=N	+25	182  (ring opening)
C/N=[NH+]/[C-](C)CF	+33	187  (ring opening)
C=C(CF)NNC	-17	283